Calculated reactions, lowest barriers found (electronic energies, gas phase; products apart; from a machine-learned potential, ±3 kJ/mol)

reaction, barrier, reaction energy (kJ/mol)
C=CSN=N -> C=CNN=S | 206 | -8
C=CSN=N -> C=CS1=NN1 | 250 | 221
CSCC1(C)CCC1=S -> C=C(C)CSC.C=C=S | 213 | 104
CSCC1(C)CCC1=S -> CS/C=C(\C)CCC=S | 232 | 1
CSCC1(C)CCC1=S -> CSCC1(C)CC=C1S | 241 | 23
CSCC1(C)CCC1=S -> C[C@@]12CC[C@]1(S)CSC2 | 255 | -71
CSCC1(C)CCC1=S -> C=C(CCC=S)CSC | 279 | 12